Isomers by computed energy, kcal/mol (gas phase, no zero-point energy; best shapes found)

SCc1cc[nH]c1 < SCC1=CCN=C1 < SCC1=CN=CC1 < C1=C2CSC2CN1
0, 14 ± 1, 15 ± 1, 35 ± 1

C=NCC(=C)C(N)O < C=C1CN(C)OC1N < C=NOC(N)C(=C)C < C=C(C=N)CN(C)O < C=C(C=[NH2+])CN(C)[O-] < C=C1[CH-][NH+](C)OC1N < C=C([C]N)C[NH+](C)[O-]
0, 24 ± 1, 25 ± 1, 32 ± 1, 58 ± 2, 73 ± 1, 76 ± 1

CCC(=S)[C@]1([C@@H](C)N)OP1Br < CCP(Br)OC(=C=S)C(C)N < CCP(Br)O[C@]1(C=S)N[C@H]1C
0, 7 ± 1, 8 ± 1

CSCC(=O)C(C)Br < CS[C@H](C=O)[C@H](C)Br < CS/C(CO)=C(\C)Br < COCC(=S)C(C)Br < CS[C@]1([C@H](C)Br)CO1
0, 5 ± 1, 16 ± 1, 23 ± 1, 27 ± 1